Loss of acetaldehyde, calculated (electronic energies, gas phase; products apart; closed-shell steps only; ±2 kJ/mol)

barrier, reaction energy in kJ/mol
C[C@H]1ON[C@H](Br)O1 | CC=O.O=CNBr | 177 | -35
CC(O)N1C=CCN1 | C1=NNCC1.CC=O | 178 | +16
C=C(C)/C(CC)=N/C(C)O | C=C(C)C(=N)CC.CC=O | 187 | +49
CC(O)N1C=CCN1 | C1=CNNC1.CC=O | 188 | +71
C[C@H](O)O[C@@H](O)S | CC=O.OC(O)S | 206 | +58
C/C=C(\OC(C)=O)C(C)C=N | C=CC(=O)C(C)C=N.CC=O | 260 | +113
CCC(C)(CC)CC(C)O | CC=O.CCC(C)(C)CC | 370 | +47
C=C(/N=N/P)C(C)O | C=C/N=N/P.CC=O | 387 | +68
C=C[C@H](C#N)C(=N)[C@@H](C)O | C=CC(C#N)C=N.CC=O | 403 | +77
CCOC(=O)C(C)(C)F | CC(C)(F)[C]O.CC=O | 432 | +320